Loss of water: 21 computed examples (gas phase, no zero-point energy; products apart; closed-shell steps only)

barrier, reaction energy in kJ/mol
CO/C=N/CNO>>CO/C=N/C=N.O  250 ± 2  -131 ± 2
CCSC#CC#CC(C)O>>C=CC#CC#CSCC.O  294 ± 3  45 ± 3
CCS[C@@H]1C[C@H]1O>>CCSC1=CC1.O  342 ± 2  137 ± 2
CC(C)(CCO)C(N)O>>C=CC(C)(C)C(N)O.O  290 ± 3  40 ± 3
CN(O)[C@@H]1C[C@@](C)(S)C1=S>>C=N[C@@H]1C[C@@](C)(S)C1=S.O  261 ± 3  -83 ± 3
CCC(CO)/C(F)=C\Cl>>C=C(CC)/C(F)=C\Cl.O  284 ± 3  43 ± 3
CC[C@@H](O)[C@@H](O)[C@H](C)O>>C=C[C@H](O)[C@H](O)CC.O  279 ± 2  66 ± 2
C#CC(C)(C)CNO>>C#CC(C)(C)C=N.O  261 ± 2  -104 ± 2
ON1C[C@@H](S)[C@H]1F>>F[C@H]1N=C[C@H]1S.O  291 ± 2  -69 ± 2
CCC(O)(CC)OCP>>C/C=C(\CC)OCP.O  277 ± 3  73 ± 3
OC1C=C(ON=C=S)CC1>>O.S=C=NOC1=CC=CC1  274 ± 3  48 ± 3
OC1(F)CNN1>>FC1=NNC1.O  283 ± 2  80 ± 2
C[C@@H](O)[C@@](C)(S)N(O)S>>C[C@@H](O)[C@@]1(C)SN1S.O  161 ± 3  -34 ± 3
CC(O)N/C(F)=C/N>>C/C=N/C(F)=C/N.O  245 ± 2  36 ± 2
O/C(Cl)=N\C1(O)CC1>>O.O=C(Cl)N=C1CC1  106 ± 2  67 ± 2
CCC1=CCOCC1(N)O>>CCC1=CCOCC1=N.O  214 ± 3  46 ± 3
NC[C@@H]1C(=O)NC(=O)[C@H]1C(=O)O>>NCC1C(=O)NC(=O)C1=C=O.O  288 ± 4  135 ± 4
OC1(F)CNN1>>C=NN[C]F.O  305 ± 2  165 ± 2
OC1C=C(SCl)NP1>>ClSc1cc[pH]n1.O  258 ± 3  6 ± 2
C=C1OCC(O)C1=O>>C=C1OC=CC1=O.O  319 ± 1  14 ± 1
O=C1NC(=O)[C@H](CCO)[C@@H]1CO>>C=C[C@H]1C(=O)NC(=O)[C@H]1CO.O  307 ± 4  60 ± 4